Isomers, calculated energies in kJ/mol (gas phase, no zero-point energy; best shapes found)

CC[C@]1(Cl)SC(=O)[C@@H]1OC=O < CC/C(S)=C1/OC(Cl)OC1=O < CCC1(Cl)SC(O)=C1OC=O < CCC(S)(Cl)C(=C=O)OC=O < CC[C@]1(Cl)S[C@H](O)OC1=C=O
0, 8 ± 3, 75 ± 3, 110 ± 3, 130 ± 3

C/C(=N/S)C(C)C(C)C < CC(C)C(C)C/C=N/S < C/C(=C\CNS)C(C)C < CC(C)[C@H](C)[C@H]1CN1S < [CH2-]/[N+](S)=C/C(C)C(C)C
0, 24 ± 3, 55 ± 3, 100 ± 3, 222 ± 3

CC1CCCOPN1 < C[C@H]1C[C@@H](O)CPN1 < C[C@H]1C[C@@H](CO)PN1
0, 24 ± 2, 53 ± 2

N=C1C=COCC1 < C#CC(=N)CCO < NC1=C=COCC1
0, 126 ± 2, 172 ± 2

[O-]C12N[S+]1O2 ≈ O=C(O)N=S < OC12N=S1O2 < [O-]S[N+]#CO
0, 0, 47 ± 2, 130 ± 2

C[C@H]1C[C@H]1P(O)Br < C[C@H]1[C@@H](Br)CP1O < C[C@H]1C[C@@H](Br)P1O ≈ CC(CCBr)P=O < CCCC1[Br+]P1[O-] < C[C@H]1[C@@H](CBr)P1O < C=CCC(Br)PO
0, 38 ± 2, 44 ± 2, 44 ± 2, 46 ± 2, 64 ± 2, 89 ± 2

O/C(CS)=N\[SiH](Cl)CF < O/C(CS)=[NH+]\[Si-](Cl)CF < O=C(CS)[NH2+][Si-](Cl)CF
0, 106 ± 3, 126 ± 3

O=C(CO)P1CCO1 ≈ O=CCPC(=O)CO < OC1(P2CCO2)CO1
0, 0, 81 ± 2

CCC(=O)C(F)(Cl)CC < CC/C(O)=C(/Cl)C(C)F < C/C=C(/Cl)C(O)(F)CC
0, 35 ± 3, 37 ± 3

C=C1C[C@H](C)C=N[C@@H]1C < C[C@@H]1C=N[C@]2(C)C[C@@H]2C1 < CC1=CN2[C@H](C)[C@]2(C)C1 < C[C@H]1C[C@]23C[C@H]1N2[C@@H]3C
0, 32 ± 3, 57 ± 3, 262 ± 3